Easiest computed reactions found for COC(=O)OC[N+](=O)[O-], by partner (electronic energies, gas phase; relative to separate molecules; products apart, ions in contact)

methylborane: CBOC(OC)OC[N+](=O)[O-], barrier 6.4 ± 0.8 kcal/mol, ΔE -35.3 ± 0.8 kcal/mol
formonitrile oxide: COC(=O)OC[N+]1([O-])OC=NO1, barrier 26.4 ± 0.8 kcal/mol, ΔE 3.5 ± 0.9 kcal/mol
hydrogen bromide: CO.O=C(Br)OC[N+](=O)[O-], barrier 36.0 ± 0.7 kcal/mol, ΔE 15.9 ± 0.7 kcal/mol
hydrogen cyanide: COC(=O)OCN1OC=NO1, barrier 41.6 ± 0.8 kcal/mol, ΔE 25.7 ± 0.8 kcal/mol
methylamine: C=[NH2+].COC(=O)OCN([O-])O, barrier 45.6 ± 2.2 kcal/mol, ΔE 45.1 ± 2.2 kcal/mol